[1,5] hydrogen shift: 18 computed examples (electronic energies, gas phase; closed-shell steps only)

barrier, reaction energy in kcal/mol
C=C1C(C)=C[C@H](C)S[C@@H]1C → CC1=CC(C)=C(C)C(C)S1: 58.4 ± 0.7, -5.9 ± 0.7
CP(C)COC(=S)Cc1ccco1 → CP(C)COC(=S)/C=C1\C=CCO1: 87.0 ± 0.9, 7.9 ± 0.9
C=C/C(C)=C(/C)C#CNN → C=C(C#CNN)/C(C)=C\C: 70.7 ± 2.1, 3.5 ± 0.7
C#C/N=C(/CC)CN → C=C=N/C(=C/N)CC: 45.3 ± 0.6, -14.3 ± 0.6
CC/C=N\C=C(\C)CF → C/C=C\N=C/C(C)CF: 54.8 ± 0.6, 1.2 ± 0.6
C/N=C1/CNN=C1OC → CNC1=C(OC)N=NC1: 88.1 ± 2.1, 6.3 ± 0.6
CC#CC1=C(C)C1C → C=C=C=C1[C@H](C)[C@@H]1C: 74.2 ± 0.3, 1.8 ± 0.3
C=C(/C=N\O)C(CC)CO → CCC(CO)/C(C)=C/N=O: 35.8 ± 0.7, 8.7 ± 0.7
C/N=C1/CNN=C1OC → C=NC1=C(OC)NNC1: 93.9 ± 0.7, 15.2 ± 0.6
CC(=C=N)C(=N)C#N → C/C(C#N)=C(/N)C#N: 43.0 ± 0.6, -26.6 ± 0.6
CC(=N)C1=NCC1CCl → C/C(N)=C1\N=CC1CCl: 81.0 ± 0.7, 6.3 ± 0.6
CCCC1N=NC1=C=O → CCCC1=NN=C1C=O: 71.8 ± 0.6, 13.3 ± 0.6
CC#CC(C)(N)[SiH3] → C=C=[C-]C(C)([NH3+])[SiH3]: 62.7 ± 0.5, 57.2 ± 0.5
COC(=S)Cc1cccs1 → COC(=S)/C=C1\C=CCS1: 101.9 ± 0.7, 10.8 ± 0.7
CC(=O)CC1C[OH+]1 → CC(=[OH+])CC1CO1: 9.9 ± 0.3, -15.0 ± 0.3
NCCCc1sccc1N=S → NCC/C=C1/SC=C/C1=N/S: 28.4 ± 2.1, 6.5 ± 2.1
COC1=CC(N)=C(C)C1C → COC1C=C(N)C(C)=C1C: 36.4 ± 0.7, 4.5 ± 0.7
CC#CC1=C(C)C1C → C=C=C=C1[C@H](C)[C@H]1C: 73.6 ± 0.3, 0.9 ± 0.3